Retro-[2+2] cycloaddition: 6 computed examples (gas phase, electronic energies; products apart; closed-shell steps only; from a machine-learned potential, ±0.5 kcal/mol)

(reaction energy; kcal/mol)
CC(=S)C1BNC1 → B=N.C=CC(C)=S: +21.6
C[C@@H]1C(=O)O[C@H]1CCCl → C/C=C/CCCl.O=C=O: -10.5
CCN1CPC1(F)Cl → C=P.CC/N=C(\F)Cl: +22.0
O=C1O[C@@H](F)[C@@H]1Cl → F/C=C/Cl.O=C=O: -9.2
CC/C(=N/O)C1C=NC1 → C#N.C=C/C(CC)=N\O: -2.8
C#CC1=COC1=N → C#CC#C.N=C=O: -5.0